Reactions found by calculation (gas phase, no zero-point energy; products apart; machine-learned potential)

C/C=C1\C[C@:1]([NH2:2])([Cl:3])[C@@H]2S[C@H]12>>C/C=C1\C[C:1](=[NH:2])[C@@H]2S[C@H]12.[ClH:3]
broken C1–Cl3, N2–H4; formed Cl3–H4
Ea = 26.8 ± 0.7 kcal/mol   ΔE = +15.1 ± 0.7 kcal/mol

C/C=C1\C[C@](N)(Cl)[C@@H:1]2[S:2][C@H:3]12>>C/C=C1\CC(N)(Cl)[C:1]([SH:2])=[CH:3]1
broken C1–H4, S2–C3; formed S2–H4
Ea = 53.9 ± 2.1 kcal/mol   ΔE = -0.8 ± 0.7 kcal/mol

N[C@]1(Cl)C/C(=C\[CH3:1])[C@@H:3]2[C@H]1[S:2]2>>N[C@]1(Cl)CC(C=[CH2:1])=[CH:3][C@H]1[SH:2]
broken C1–H4, S2–C3; formed S2–H4
Ea = 64.1 ± 0.7 kcal/mol   ΔE = +3.4 ± 0.7 kcal/mol

C/C=C1\C[C@](N)(Cl)[C@@H:1]2[S:2][C@H:3]12>>C/C=C1\CC(N)(Cl)[CH:1]=[C:3]1[SH:2]
broken C1–S2, C3–H4; formed S2–H4
Ea = 64.7 ± 2.1 kcal/mol   ΔE = +1.8 ± 0.7 kcal/mol

C/[CH:1]=C1/[C@H]2S[C@H]2[C@:3](Cl)([NH2:4])[CH2:2]1>>C[CH2:1]C([C@H]1S[C@H]1[C:3](Cl)=[NH:4])=[CH2:2]
broken C2–C3, N4–H5; formed C1–H5
Ea = 66.2 ± 0.7 kcal/mol   ΔE = +16.2 ± 0.7 kcal/mol

C/C=C1/[C@H]2S[C@H]2[C@:2](Cl)([NH2:3])[CH2:1]1>>C/C=C1/[C@H]2S[C@H]2[C:2](Cl)=[CH:1]1.[NH3:3]
broken C1–H4, C2–N3; formed N3–H4
Ea = 71.2 ± 0.7 kcal/mol   ΔE = +18.5 ± 0.7 kcal/mol